Computed reactions, easiest found (electronic energies, gas phase; relative to separate molecules; products apart, ions in contact; from a machine-learned potential)

product, barrier, reaction energy (eV)

Reactions of C=CO.CC(=O)OCBr
CC(O)(CC=O)OCBr	1.13 ± 0.03	-0.39 ± 0.03
C=COC(C)(O)OCBr	1.67 ± 0.03	0.09 ± 0.03
C=COC(C)=O.OCBr	1.78 ± 0.03	0.04 ± 0.03
C=C(OCBr)OC(C)O	1.91 ± 0.03	0.32 ± 0.03
C=C(OCBr)OCCO	2.62 ± 0.03	0.78 ± 0.03


Reactions of C=CO.CC(=O)CCBr
CC(O)(CC=O)CCBr	0.82 ± 0.03	-0.87 ± 0.03
C/C(=C/CBr)OC(C)O	1.49 ± 0.03	-0.53 ± 0.03
C=COC(C)(O)CCBr	1.54 ± 0.03	-0.34 ± 0.03
CC(CCBr)OCC=O	2.30 ± 0.03	-0.20 ± 0.03
CC(O)(/C=C/O)CCBr	2.80 ± 0.03	-0.40 ± 0.03


Reactions of O.SCBr
Br.OCS	1.67 ± 0.01	0.24 ± 0.01
OCBr.S	3.36 ± 0.01	0.25 ± 0.01


Reactions of CN(C)CBr.O
C[NH+](C)CO.[Br-]	2.12 ± 0.02	0.09 ± 0.02


Reactions of O.O=C(O)CBr
OC(O)(O)CBr	1.75 ± 0.02	-0.05 ± 0.02


Reactions of NC(=O)CBr.O
NC(O)(O)CBr	1.78 ± 0.02	0.17 ± 0.02
N.O=C(O)CBr	1.86 ± 0.02	0.16 ± 0.02
CBr.NC(=O)O	3.36 ± 0.02	-0.26 ± 0.02